Computed activation energies (electronic energies, gas phase; relative to separate molecules; closed-shell steps only)

Start: O.O=CCCCl

| product | barrier (kcal/mol) |
|---|---|
| OC(O)CCCl | 33.5 ± 0.4 |
| CCCl.O=CO | 68.5 ± 0.4 |
| O=C(O)CCCl.[H][H] | 68.7 ± 0.4 |

Start: CC(=O)CCC(Cl)Cc1ccccc1

| product | barrier (kcal/mol) |
|---|---|
| CC(=O)CC/C=C/c1ccccc1.Cl | 56.1 ± 1.0 |
| CC(=O)CCC(Cl)CC1=C=CC=CC1 | 109.0 ± 1.1 |

Start: C=CO.CC(=O)OC(C)Cl

| product | barrier (kcal/mol) |
|---|---|
| C=CO[C@@](C)(O)O[C@@H](C)Cl | 38.2 ± 0.7 |
| C=COC(C)=O.CC(O)Cl | 43.5 ± 0.7 |
| C=C(OCCO)OC(C)Cl | 57.5 ± 0.7 |
| C=C(O)[C@@](C)(O)O[C@H](C)Cl | 79.1 ± 0.7 |

Start: NCCC(Cl)c1ccco1

| product | barrier (kcal/mol) |
|---|---|
| Cl.NC/C=C/c1ccco1 | 43.5 ± 0.7 |
| Cl[C@@H]1CCN[C@@]12CC=CO2 | 66.5 ± 0.7 |
| C=CC(Cl)c1ccco1.N | 66.8 ± 0.7 |
| Cl[C@@H]1CCN[C@]12CC=CO2 | 77.1 ± 0.7 |
| N[C@@H]1C[C@@H](Cl)[C@@]12C=CCO2 | 77.8 ± 0.7 |
| NC[C@@H]1[C@H](Cl)[C@]12C=CCO2 | 83.2 ± 0.7 |
| C=C=CC(=O)C(Cl)CCN | 91.2 ± 0.7 |
| C=N.CC(Cl)c1ccco1 | 107.0 ± 0.7 |